Easiest reactions found, calculated (gas phase, electronic energies; reactants and products apart)

Start: C[C@@H]1CCCC=N[C@H]1O
- CC(C=O)CCCC=N: activation energy 173 ± 3 kJ/mol, ΔE = 35 ± 3 kJ/mol
- CC1C=NC=CCC1.O: activation energy 243 ± 3 kJ/mol, ΔE = 62 ± 3 kJ/mol
- C[C@@H]1CCC[C@H]1/N=C\O: activation energy 317 ± 9 kJ/mol, ΔE = -15 ± 3 kJ/mol
- C=CCCCC/N=C\O: activation energy 323 ± 3 kJ/mol, ΔE = 66 ± 3 kJ/mol
- C=C/N=C(/O)C(C)CC: activation energy 360 ± 3 kJ/mol, ΔE = 16 ± 3 kJ/mol

---

Start: CC(=S)N=S.NN/C(F)=C/S
- CC1=NS[C@@](F)(NN)[C@H](S)S1: activation energy -2 ± 9 kJ/mol, ΔE = -231 ± 9 kJ/mol
- C/C(=N/S)SS/C=C(\F)NN: activation energy 25 ± 9 kJ/mol, ΔE = -189 ± 9 kJ/mol
- C[C@@](S)(N=S)[C@H](S)/C(F)=N/N: activation energy 48 ± 9 kJ/mol, ΔE = -122 ± 9 kJ/mol